Calculated reaction energies (electronic energies, gas phase; relative to the pair in contact; products in contact; closed-shell steps only)

reaction, reaction energy (kcal/mol)
COC(=O)OC.[C-]#N>>COC([O-])(C#N)OC,4.3 ± 0.6
COC(=O)OC.[C-]#N>>COC1(OC)N=[C-]O1,52.9 ± 0.6
COC(=O)OC.[C-]#N>>CC#N.COC(=O)[O-],-36.2 ± 0.6
COC(=O)OC.[C-]#N>>COC(=O)[O-].[C-]#[N+]C,-12.1 ± 0.6
COC(=O)OC.[C-]#N>>CO[C]OC.[N-]=C=O,33.8 ± 0.6
CCCOC(=O)OC.[C-]#N>>CCCOC([O-])(C#N)OC,6.0 ± 0.7
CCCOC(=O)OC.[C-]#N>>CC#N.CCCOC(=O)[O-],-33.7 ± 0.7
COC(=O)OCS(C)=O.O=N[O-]>>COC(=O)[O-].CS(=O)CON=O,2.1 ± 0.8
COC(=O)OCc1ccc(C#N)cc1.[Br-]>>CBr.N#Cc1ccc(COC(=O)[O-])cc1,10.2 ± 1.1
COC(=O)OCc1ccc(C#N)cc1.[Br-]>>C=O.N#Cc1ccc(CO[C]O)cc1.[Br-],54.3 ± 1.1
COC(=O)OCS.[Cl-]>>CCl.O=C([O-])OCS,3.5 ± 0.6
COC(=O)OCS.[Cl-]>>COC(=O)OCCl.[SH-],22.0 ± 0.6
COC(=O)OCS.[Cl-]>>C=O.COC(=O)Cl.[SH-],36.5 ± 0.6
CC#[O+].COC(=O)OC>>CO/C(OC(C)=O)=[O+]/C,-10.2 ± 0.4
COC(=O)OC.C[S-]>>COC(=O)[O-].CSC,-27.2 ± 0.6
COC(=O)OC.[CH2-]C#N>>COC([O-])(CC#N)OC,-13.6 ± 0.6
COC(=O)OC.[CH2-]C#N>>CCC#N.COC(=O)[O-],-52.1 ± 0.6
COC(=O)OC.[CH2-]C#N>>COCC#N.CO[C-]=O,24.7 ± 0.7
COC(=O)OCN(C)C.[OH-]>>CN(C)CO.COC(=O)[O-],-47.6 ± 0.7
COC(=O)OCN(C)C.[OH-]>>O.[CH2-]OC(=O)OCN(C)C,12.7 ± 0.7
COC(=O)OCN(C)C.[OH-]>>CN(C)COC(=O)[O-].CO,-42.4 ± 0.7
COC(=O)OCN(C)C.[OH-]>>C=NC.CO.COC(=O)[O-],-29.0 ± 0.7
COC(=O)OCS(C)(=O)=O.[Br-]>>CBr.COC(=O)OCS(=O)[O-],27.5 ± 0.8
COC(=O)OCS(C)(=O)=O.[Br-]>>CBr.CS(=O)(=O)COC(=O)[O-],4.6 ± 0.8
COC(=O)OCS(C)(=O)=O.[Br-]>>COC(=O)OCBr.CS(=O)[O-],28.1 ± 0.9
COC(=O)OC[N+](=O)[O-].O=[N+]=O>>C[O+]=C=O.O=[N+]([O-])CO[N+](=O)[O-],21.5 ± 0.9
COC(=O)OC[N+](=O)[O-].O=[N+]=O>>COC(=O)O/C=[N+](/O)O[N+](=O)[O-],-1.3 ± 0.8
COC(=O)OCc1ccccc1.C[O-]>>CO.COC(=O)O[CH-]c1ccccc1,1.0 ± 0.6
COC(=O)OCc1ccccc1.C[O-]>>CO.COC(=O)OCc1[c-]cccc1,10.2 ± 0.6
COC(=O)OCc1ccccc1.C[O-]>>COC(=O)[O-].COCc1ccccc1,-37.3 ± 0.6